Loss of hydrogen bromide, calculated (gas phase, electronic energies; products apart; closed-shell steps only; ±0.6 kcal/mol)

(reaction energy, barrier; kcal/mol)
- O=C1NC(Br)NO1 → Br.O=c1nc[nH]o1: 13.0, 19.5
- CC(O)(Br)C1=CC1 → Br.CC(=O)C1=CC1: 9.5, 24.3
- C=NN(C)C(Br)CC[SiH3] → Br.C=NN(C)/C=C/C[SiH3]: 22.6, 27.3
- CC(C)=C(C)C(=S)Br → Br.C=C(C)C(C)=C=S: 19.2, 33.4
- CC(O)(Br)C1=CC1 → Br.C=C(O)C1=CC1: 18.1, 38.9
- ClC(Br)=C=C1CCO1 → Br.ClC#CC1=CCO1: 26.5, 40.5
- C[C@H]1C[C@](Br)(C(=O)F)O1 → Br.C=CCC(=O)C(=O)F: 7.0, 46.9
- C=CC(Br)CC(C)=O → Br.C=C/C=C/C(C)=O: 14.7, 47.2
- O/C(Br)=C\C#CCl → Br.O=C=CC#CCl: 13.5, 51.7
- C[C@H]1N=C([C@H](C)Br)S1 → Br.C/C=C1\N=C(C)S1: 18.5, 59.2
- C[C@H](N)C[C@@H](Cl)CBr → Br.C=C(Cl)CC(C)N: 20.1, 65.5
- NC(F)OCC1(Br)CC1 → Br.NC(F)OCC1=CC1: 46.9, 73.0